Lowest calculated barriers found (gas phase, no zero-point energy; reactants and products apart; closed-shell steps only; from a machine-learned potential)

product, barrier, reaction energy (eV)

**N[C@]1(F)O[C@H]1Cl**
NC(F)(Cl)C=O	0.82 ± 0.02	-0.77 ± 0.02
NC(Cl)C(=O)F	1.98 ± 0.02	-1.32 ± 0.02
F.N=C1OC1Cl	2.23 ± 0.02	0.85 ± 0.02  (loss of hydrogen fluoride)
NC(=O)C(F)Cl	2.26 ± 0.02	-1.38 ± 0.02

* * *

**C#CON1CSN(C)C1**
C=C=O.CN1C=NCS1	0.56 ± 0.03	-2.73 ± 0.03  (loss of ketene)
C=C=O.CN1CN=CS1	0.60 ± 0.03	-2.54 ± 0.03  (loss of ketene)

* * *

**CC(C)CCNC(=S)C(C)N**
C=CC(C)C.CC(N)C(=N)S	2.73 ± 0.03	1.50 ± 0.03
CC(C)CCN=C=S.CCN	3.94 ± 0.03	0.95 ± 0.03

* * *

**C/N=C1\C(=O)[C@H](C)O[C@H]1O**
C/N=C(/C=O)C(=O)C(C)O	2.03 ± 0.03	0.21 ± 0.03

* * *

**N=CC(O)F.[SiH3]C1(Cl)CS1**
O[C@H](F)CN[SiH2][C@]1(Cl)CS1	1.76 ± 0.03	-1.93 ± 0.03  (addition)
O[C@H](F)/C=N/[SiH2][C@]1(Cl)CS1.[H][H]	1.86 ± 0.03	-0.29 ± 0.03

* * *

**O=C=CC1=CSC1**
C=C(C=S)C=C=O	1.24 ± 0.02	-0.28 ± 0.02  (ring opening)
O=C1C=C2CSC12	1.60 ± 0.02	0.88 ± 0.02  (ring closure (ring of 4))
O=C1C=C=CSC1	3.29 ± 0.03	0.58 ± 0.02  ([1,3] shift of a group)
OC#CC1=CSC1	3.77 ± 0.03	1.29 ± 0.02

* * *

**CO/N=C(/O)C(C)=O**
CO/N=C1/OC1(C)O	1.82 ± 0.02	1.38 ± 0.02
CONC(=O)C(C)=O	1.92 ± 0.02	-0.25 ± 0.02  ([1,3] hydrogen shift)
COC(C)=O.N#CO	2.45 ± 0.03	-1.12 ± 0.02
C=C(O)/C(O)=N\OC	3.19 ± 0.02	0.36 ± 0.02  ([1,3] hydrogen shift)

* * *

**C/N=C1\OP1.C1=NOCN1**
CNC(=O)PN1C=NOC1	-0.28 ± 0.03	-2.34 ± 0.03

* * *

**C=NC(=N)[C@H](C)S[C@H](C)S**
C=NC(=N)C(C)S.CC=S	1.83 ± 0.03	0.97 ± 0.03
C=N.C[C@@H](C#N)S[C@H](C)S	2.47 ± 0.03	0.44 ± 0.03

* * *

**CC1CC2=C1CCC2**
C=C1CCC/C1=C\C	1.40 ± 0.01	-0.86 ± 0.01  (ring opening)
C=C1CCC/C1=C/C	1.63 ± 0.01	-0.80 ± 0.01  (ring opening)

* * *

**C=C(C#CC)C(O)O**
C=C(C#CC)C=O.O	1.99 ± 0.01	0.35 ± 0.01  (loss of water)
C=C=C=CC.O=CO	2.09 ± 0.01	0.53 ± 0.01  (loss of formic acid)
CC#C[C@]1(C)O[C@H]1O	2.86 ± 0.01	0.55 ± 0.01
C=C=C=C(C)C(O)O	3.18 ± 0.01	0.43 ± 0.01  ([1,5] hydrogen shift)
C=CC#CC.O=CO	3.32 ± 0.01	0.07 ± 0.01  (loss of formic acid)
C=C(C1=CC1)C(O)O	3.38 ± 0.02	0.90 ± 0.01
C=C1/C(=C\C)OC1O	3.39 ± 0.02	-0.11 ± 0.01

* * *

**C=C(C#N)CF.C=CC(O)(F)S**
C=CC(O)(F)SC(=N)C(=C)CF	2.05 ± 0.04	-0.54 ± 0.04  (addition)
C=CC(F)(S)OC(=N)C(=C)CF	2.37 ± 0.04	-0.16 ± 0.04  (addition)